Lowest calculated barriers found (electronic energies, gas phase; products apart)

From N=C=CC1CO1

| product | barrier (kcal/mol) | reaction energy (kcal/mol) |
|---|---|---|
| N#C/C=C\CO | 38.9 ± 0.4 | -36.7 ± 0.4 |
| N=C1C=CCO1 | 40.0 ± 0.4 | -44.6 ± 0.4 |
| N=C/C=C\C=O | 42.6 ± 0.5 | -29.8 ± 0.4 |
| N=C1C=COC1 | 56.5 ± 0.4 | -36.3 ± 0.4 |
| C#CNCC=O | 63.9 ± 0.4 | -1.6 ± 0.4 |
| CO/C=C/C#N | 66.3 ± 0.4 | -33.1 ± 0.4 |


From C1CC1=C1NO1

| product | barrier (kcal/mol) | reaction energy (kcal/mol) |
|---|---|---|
| O=C1NC12CC2 | 13.4 ± 2.1 | -48.5 ± 0.4 |
| C1CC12C1ON12 | 68.9 ± 0.4 | 10.0 ± 0.4 |


From CP(F)C(N)S

| product | barrier (kcal/mol) | reaction energy (kcal/mol) |
|---|---|---|
| C[PH]1(F)SC1N | 28.2 ± 0.4 | 9.4 ± 0.4 |
| CP(F)C([NH3+])[S-] | 29.4 ± 0.4 | 16.9 ± 0.4 |
| CP(S)C(N)F | 32.9 ± 0.4 | 6.7 ± 0.4 |
| CP(F)C=N.S | 45.8 ± 0.4 | 19.5 ± 0.4 |
| CPF.N=CS | 57.5 ± 0.4 | 23.9 ± 0.4 |
| C.NC1SP1F | 63.2 ± 0.4 | 0.5 ± 0.4 |
| C=PC(N)S.F | 66.2 ± 0.4 | 43.7 ± 0.4 |
| C/P=C(/N)S.F | 70.3 ± 0.4 | 32.4 ± 0.4 |


From CSC(=C=N)[C@H]1C[C@@H]1C

| product | barrier (kcal/mol) | reaction energy (kcal/mol) |
|---|---|---|
| CSC1=CCC(C)C1=N | 53.0 ± 2.1 | -37.4 ± 0.6 |
| CS/C(C#N)=C/C(C)C | 55.0 ± 2.1 | -33.2 ± 0.6 |
| CS/C(C#N)=C\C(C)C | 58.0 ± 0.6 | -33.0 ± 0.6 |
| CC1=CC1.CSC#CN | 78.5 ± 0.6 | 60.4 ± 0.6 |
| CC1C=C1.CSC#CN | 79.5 ± 0.6 | 63.8 ± 0.6 |